Calculated relative energies of isomers, kJ/mol (electronic energies, gas phase; best shapes found; from a machine-learned potential, ±3 kJ/mol)

| isomer | energy |
|---|---|
| CCOC(NC)NC(=O)NC | 0 |
| CCONC(NC)C(=O)NC | 177 |
| CCON/C(NC)=C(\[O-])[NH2+]C | 341 |

| isomer | energy |
|---|---|
| CC(C)C(C)(Br)C(=O)B=O | 0 |
| COB1CCC(C)(Br)C1=O | 15 |
| CCC(C)(Br)C(=O)B1CO1 | 148 |
| CCC(C)(Br)C(=O)[BH-]1C=[O+]1 | 261 |

| isomer | energy |
|---|---|
| CC1=CC=PNC1 | 0 |
| CC1=C=CPNC1 | 164 |
| CC1=[C-]C=P[NH2+]C1 | 260 |

| isomer | energy |
|---|---|
| C/N=C(\C)C#CC=O | 0 |
| CNC(C)=C=C=C=O | 27 |
| C/N=C1\CC1=C=CO | 147 |